Computed reactions, easiest found (gas phase, no zero-point energy; reactants and products apart; closed-shell steps only)

Start: F[C@@]1(Cl)CC[C@@H]2CC[C@H]1O2

| product | barrier (kcal/mol) | reaction energy (kcal/mol) |
|---|---|---|
| Cl.FC1=CC[C@@H]2CC[C@H]1O2 | 56.7 ± 0.7 | +22.5 ± 0.7 |
| ClC1=CC[C@@H]2CC[C@H]1O2.F | 67.0 ± 0.7 | +16.4 ± 0.7 |
| O[C@@H]1CCC=CC[C@@]1(F)Cl | 77.1 ± 0.7 | +11.0 ± 0.7 |
| ClC1=C2CCC(CC1)O2.F | 79.2 ± 0.7 | +41.4 ± 0.7 |
| O[C@@H]1CC=CCC[C@@]1(F)Cl | 85.9 ± 0.7 | +12.7 ± 0.7 |
| O[C@H]1CC=C[C@](F)(Cl)CC1 | 87.0 ± 0.7 | +13.8 ± 0.7 |


Start: C=C=C(C)[C@@H](N)[C@H](O)Cl

| product | barrier (kcal/mol) | reaction energy (kcal/mol) |
|---|---|---|
| C=C=C(C)C(N)C=O.Cl | 38.6 ± 0.6 | +14.4 ± 0.6 |
| C=C/C(C)=C\N.O=CCl | 45.7 ± 0.6 | -2.0 ± 0.6 |
| C=C=C(C)/C(N)=C\Cl.O | 85.2 ± 0.6 | +16.4 ± 0.6 |


Start: CC1=N[C@@H]([C@H](C)N)CC1

| product | barrier (kcal/mol) | reaction energy (kcal/mol) |
|---|---|---|
| C=CN.CC1CCC=N1 | 62.6 ± 0.6 | +27.5 ± 0.6 |
| CC1=N[C-](C(C)[NH3+])CC1 | 68.0 ± 0.7 | +59.6 ± 0.7 |
| CC[C@H]1N=C(C)N[C@H]1C | 82.1 ± 0.6 | -2.9 ± 0.6 |
| CC1=NCCC1.CC=N | 101.8 ± 0.6 | +21.5 ± 0.6 |
| C=C=N[C@H](CC)[C@H](C)N | 102.3 ± 0.7 | +30.0 ± 0.6 |


Start: C[C@@]1(F)O[C@@H]1CN=N

| product | barrier (kcal/mol) | reaction energy (kcal/mol) |
|---|---|---|
| C=NNC(C)(F)C=O | 47.0 ± 0.6 | -15.6 ± 0.6 |
| CC(O)(F)/C=C/N=N | 54.8 ± 0.6 | -16.4 ± 0.6 |
| C[C@@]1(F)O[C@@H]1/C=N/N | 62.8 ± 0.6 | -6.9 ± 0.6 |
| C[C@H]1O[C@@]1(C)F.N#N | 63.1 ± 2.1 | -56.5 ± 0.6 |
| CC(F)C(=O)CN=N | 65.6 ± 0.6 | -15.1 ± 0.6 |
| C=C(F)C(O)CN=N | 65.8 ± 0.6 | -1.9 ± 0.6 |


Start: CSC1(C=O)N=C=CCN1

| product | barrier (kcal/mol) | reaction energy (kcal/mol) |
|---|---|---|
| CSC1=COC(C#N)CN1 | 6.2 ± 0.7 | -39.7 ± 0.7 |
| C#CNC(C=O)(N=C)SC | 53.5 ± 0.7 | +6.9 ± 0.7 |
| CS/C(=C/O)N/C=C\C#N | 58.9 ± 2.1 | -41.7 ± 0.8 |


Start: C[C@@]12C[C@H](Br)[C@@H]1NO2

| product | barrier (kcal/mol) | reaction energy (kcal/mol) |
|---|---|---|
| Br.C[C@@]12C=C[C@@H]1NO2 | 62.3 ± 0.6 | +25.6 ± 0.6 |
| CC1=C[C@H](Br)[C@@H]1NO | 62.6 ± 0.6 | -6.3 ± 0.6 |


Start: FC=C=NCCl.NC(=S)C(=O)F

| product | barrier (kcal/mol) | reaction energy (kcal/mol) |
|---|---|---|
| O=C(F)C(=S)N/C(CF)=N\CCl | 31.0 ± 0.8 | -35.0 ± 0.8 |
| NC(S)(C(=O)F)C(=C\F)/N=C\Cl | 35.0 ± 0.8 | -21.9 ± 0.8 |
| NC(S)(C(=O)F)C(=C/F)/N=C/Cl | 35.2 ± 0.8 | -23.4 ± 0.8 |
| NC(S)(C(=O)F)N(C#CF)CCl | 44.6 ± 0.9 | +23.1 ± 0.9 |


Start: O[C@@]1(BS)C[C@@H]1Cl

| product | barrier (kcal/mol) | reaction energy (kcal/mol) |
|---|---|---|
| O[C@H]1B(S)C[C@@H]1Cl | 23.4 ± 0.5 | -10.3 ± 0.5 |
| C=CC(O)(Cl)BS | 40.7 ± 0.6 | -7.0 ± 0.5 |
| O/C(BS)=C/CCl | 56.9 ± 0.5 | -13.1 ± 0.5 |
| O.SBC1=CC1Cl | 74.5 ± 0.5 | +26.5 ± 0.5 |
| O.SBC1=C(Cl)C1 | 76.3 ± 0.5 | +31.1 ± 0.5 |


Start: BC1CC(=N)C1.C[C@@H]1O[C@@H]1CP

| product | barrier (kcal/mol) | reaction energy (kcal/mol) |
|---|---|---|
| CCBC1CC(=N)C1.O=CCP | 32.6 ± 0.8 | -28.8 ± 0.8 |


Start: CC1CCN/C1=C\O

| product | barrier (kcal/mol) | reaction energy (kcal/mol) |
|---|---|---|
| C[C@@H]1CCN[C@H]1C=O | 65.6 ± 0.6 | -4.5 ± 0.6 |
| CC1CCN=C1C=O.[H][H] | 68.8 ± 0.6 | +19.2 ± 0.6 |
| C=CC(C)C(=N)CO | 74.4 ± 2.1 | +9.5 ± 0.6 |
| CC1CCN=C1CO | 79.8 ± 0.6 | -7.7 ± 0.6 |
| CC1[CH-]C[NH2+]/C1=C\O | 85.6 ± 0.6 | +75.5 ± 0.6 |
| C=N/C(=C\O)C(C)C | 107.8 ± 0.6 | +9.4 ± 0.6 |


Start: C=C(ON)C1OCSC1=C

| product | barrier (kcal/mol) | reaction energy (kcal/mol) |
|---|---|---|
| C=C(/C=C(\C)ON)SC=O | 51.9 ± 0.7 | -9.3 ± 0.7 |
| C=C1ONC[C@@H]2SCO[C@@H]12 | 97.8 ± 0.9 | -7.0 ± 0.7 |


Start: C/C(CCl)=C(/Cl)C=C=O

| product | barrier (kcal/mol) | reaction energy (kcal/mol) |
|---|---|---|
| CC1(CCl)C(=O)C=C1Cl | 30.5 ± 0.6 | +0.5 ± 0.6 |
| C=C(CCl)/C(Cl)=C\C=O | 34.6 ± 0.7 | +5.3 ± 0.6 |
| C=C(Cl)C(=C)CCl.[C-]#[O+] | 71.2 ± 0.8 | +3.5 ± 0.6 |
| C/C(=C\Cl)C1(Cl)C=C1O | 71.8 ± 0.6 | +38.4 ± 0.6 |